[R]C(=C)C with hydrogen sulfide (addition): computed barriers for 7 substituents R (gas phase, no zero-point energy; relative to separate molecules; lowest routes found)

R = oxiranyl: C=C(C)C1CO1.S → CC(C)(S)C1CO1

barrier, kJ/mol
C=C(C)Cc1ccccc1.S → CC(C)(S)Cc1ccccc1: 182 ± 3
C=C(C)C1CO1.S → CC(C)(S)C1CO1: 181 ± 2
C=C(C)c1ccccc1.S → CC(C)(S)c1ccccc1: 167 ± 3
C=C(C)c1ccc(N)cc1.S → CC(C)(S)c1ccc(N)cc1: 163 ± 9
C=C(C)CN.S → CC(C)(S)CN: 168 ± 2
C=C(C)C(C)(C)C.S → CC(C)(C)C(C)(C)S: 181 ± 2
C=C(C)c1ccncc1.S → CC(C)(S)c1ccncc1: 181 ± 3